Calculated reactions, lowest barriers found (gas phase, electronic energies; products apart; ±0.5 kcal/mol)

Reactant: C=C(CF)C(N)O
Product: C=C(C=O)CF.N
Barrier: 38.3 kcal/mol
Reaction energy: +7.1 kcal/mol

Reactant: C=C(CF)C(N)O
Product: C=C(C=N)CF.O
Barrier: 52.3 kcal/mol
Reaction energy: +8.6 kcal/mol

Reactant: C=C(CF)C(N)O
Product: C[C@]1(CF)O[C@H]1N
Barrier: 69.7 kcal/mol
Reaction energy: +7.4 kcal/mol

Reactant: C=C(CF)C(N)O
Product: C=CCF.NC=O
Barrier: 71.8 kcal/mol
Reaction energy: +1.6 kcal/mol

Reactant: C=C(CF)C(N)O
Product: C[C@]1(CF)N[C@@H]1O
Barrier: 76.7 kcal/mol
Reaction energy: +10.5 kcal/mol